Calculated reactions and barriers (gas phase, electronic energies; products apart, ions in contact)

CN1C(=[CH2:1])[O:2][C@H:3]([CH3:4])[C@H]1CCN → CN(C([CH3:1])=[O:2])C(CCN)[CH:3]=[CH2:4] (rearrangement): broken O2–C3, C4–H5; formed C1–H5; barrier 54.2 ± 0.8 kcal/mol, ΔE -4.9 ± 0.8 kcal/mol

C=C1O[C@H](C)[C@@H]([CH2:1][CH2:2][NH2:3])N1C → C=C1O[C@H](C)[C@@H]([CH:1]=[CH2:2])N1C.[NH3:3] (loss of ammonia): broken C1–H4, C2–N3; formed N3–H4; barrier 68.4 ± 0.8 kcal/mol, ΔE 14.0 ± 0.8 kcal/mol

C=C1O[C@H](C)[C@@H:1](CCN)[N:2]1[CH3:3] → C=C(OC(C)[CH2:1]CCN)[N:2]=[CH2:3] (rearrangement): broken C1–N2, C3–H4; formed C1–H4; barrier 94.8 ± 2.1 kcal/mol, ΔE 16.2 ± 0.8 kcal/mol

C/N=C/O[CH:1]([CH3:2])[Br:3] → C/N=C/O[CH:1]=[CH2:2].[BrH:3] (loss of hydrogen bromide): broken C1–Br3, C2–H4; formed Br3–H4; barrier 44.8 ± 0.5 kcal/mol, ΔE 23.4 ± 0.5 kcal/mol

C/[N:1]=C/[O:2][CH:3](Br)[CH3:4] → Br[CH:3]=[CH2:4].C[NH:1]C=[O:2] (fragmentation): broken O2–C3, C4–H5; formed N1–H5; barrier 52.5 ± 0.5 kcal/mol, ΔE 8.2 ± 0.5 kcal/mol

C/[N:1]=C/O[CH:2]([CH3:3])[Br:4] → C/[NH+:1]=C/O[CH:2]=[CH2:3].[Br-:4] (loss of bromide): broken C2–Br4, C3–H5; formed N1–H5; barrier 54.1 ± 0.5 kcal/mol, ΔE 14.2 ± 0.6 kcal/mol

C/[N:1]=C/[O:2][CH:3](C)Br → C[N:1](C=[O:2])[CH:3](C)Br ([1,3] shift of a group): broken O2–C3; formed N1–C3; barrier 59.6 ± 0.5 kcal/mol, ΔE -17.5 ± 0.5 kcal/mol

C/N=C/O[CH:1]([CH3:2])[Br:3] → C/N=C/O[CH2:1][CH2:2][Br:3] (rearrangement): broken C1–Br3, C2–H4; formed C1–H4, C2–Br3; barrier 70.7 ± 0.5 kcal/mol, ΔE 2.9 ± 0.5 kcal/mol

C/N=C/[O:1][CH:2](Br)[CH3:3] → Br[CH:2]=[CH2:3].C/N=C/[OH:1] (fragmentation): broken O1–C2, C3–H4; formed O1–H4; barrier 73.2 ± 0.5 kcal/mol, ΔE 19.7 ± 0.5 kcal/mol